Computed reactant, transition state and product (electronic energies, gas phase; ±3 kJ/mol)

CC[C@H](P)C[C@@H](C)C#CN → CC[C@H]1C[C@@H](C)[C@@H]([C]N)P1

26
reactant, positions in Å
C 2.6 -2.4 1.3
C 2.2 -1.0 0.9
C 0.7 -0.9 0.6
P 0.3 -1.8 -1.0
C 0.3 0.6 0.6
C -1.2 0.9 0.4
C -1.6 2.2 1.2
C -1.6 1.0 -1.0
C -2.0 1.2 -2.1
N -2.3 1.4 -3.4
H 3.7 -2.4 1.5
H 2.1 -2.7 2.1
H 2.5 -3.1 0.4
H 2.4 -0.3 1.7
H 2.8 -0.6 0.0
H 0.2 -1.4 1.3
H -1.0 -1.5 -1.1
H 0.7 -0.8 -1.9
H 0.8 1.2 -0.2
H 0.6 1.0 1.5
H -1.8 0.1 0.9
H -1.0 3.0 0.8
H -2.7 2.4 1.1
H -1.4 2.1 2.2
H -3.2 1.7 -3.6
H -2.1 0.6 -4.0

26
transition state, 128 kJ/mol above the reactant
C 2.6 -2.5 0.9
C 2.1 -1.0 0.8
C 0.6 -0.8 0.6
P 0.1 -1.5 -1.1
C 0.2 0.6 0.8
C -1.3 0.9 0.6
C -1.6 2.4 0.9
C -1.7 0.5 -0.7
C -2.1 1.1 -1.8
N -2.0 0.9 -3.1
H 3.6 -2.5 1.1
H 2.1 -3.0 1.7
H 2.4 -3.0 -0.0
H 2.4 -0.5 1.7
H 2.7 -0.5 0.0
H 0.1 -1.4 1.3
H -1.6 -0.7 -0.9
H 0.7 -0.5 -1.8
H 0.8 1.2 0.1
H 0.5 0.9 1.8
H -1.8 0.3 1.4
H -1.0 3.0 0.2
H -2.6 2.6 0.8
H -1.3 2.7 1.9
H -2.6 1.2 -3.7
H -1.3 0.2 -3.4

26
product, -45 kJ/mol relative to the reactant
C 2.9 -2.0 0.5
C 2.3 -0.6 0.7
C 0.8 -0.7 0.8
P -0.1 -1.3 -0.7
C 0.2 0.7 1.0
C -1.3 0.6 0.7
C -2.1 1.9 0.8
C -1.4 -0.0 -0.7
C -1.1 0.9 -1.8
N -1.7 0.6 -2.9
H 4.0 -2.0 0.4
H 2.6 -2.7 1.2
H 2.6 -2.4 -0.5
H 2.7 -0.2 1.6
H 2.6 0.0 -0.1
H 0.5 -1.3 1.6
H -2.4 -0.5 -0.8
H 0.8 -0.6 -1.7
H 0.6 1.4 0.4
H 0.3 1.1 2.1
H -1.8 -0.1 1.4
H -1.7 2.7 0.1
H -3.1 1.8 0.6
H -2.0 2.3 1.9
H -1.6 1.1 -3.7
H -2.4 -0.2 -3.0

Changing bonds at start, saddle and product (Å; atoms numbered as listed): P4–H17 1.41, 1.96, 2.47; P4–C8 3.45, 2.74, 1.89; C8–H17 2.60, 1.16, 1.10


CCC1([SiH3])CC12CCC2 → CC/C([SiH3])=C/C1CCC1

25
reactant, positions in Å
C -0.0 -2.5 1.6
C -0.3 -1.1 1.4
C -0.1 -0.7 -0.1
Si -1.3 -1.3 -1.3
C 1.3 -0.4 -0.5
C 0.3 0.8 -0.3
C -0.0 1.8 -1.4
C 0.6 2.9 -0.5
C 0.5 1.9 0.7
H -0.1 -2.8 2.7
H -0.7 -3.2 1.1
H 1.0 -2.8 1.3
H 0.3 -0.4 2.0
H -1.4 -0.8 1.7
H -0.9 -0.9 -2.7
H -1.4 -2.8 -1.3
H -2.7 -0.9 -1.1
H 2.1 -0.5 0.2
H 1.6 -0.6 -1.5
H -1.1 1.9 -1.5
H 0.4 1.6 -2.4
H 1.6 3.1 -0.8
H 0.0 3.8 -0.4
H -0.3 2.0 1.3
H 1.4 1.8 1.3

25
transition state, 287 kJ/mol above the reactant
C 0.2 -3.4 1.2
C 0.5 -1.9 1.6
C -0.1 -0.9 0.7
Si -2.0 -0.7 0.7
C 0.7 -0.1 -0.2
C 0.5 1.1 -0.8
C 1.5 2.0 -1.6
C 0.5 3.2 -1.3
C -0.6 2.1 -0.9
H 0.7 -4.1 1.9
H -0.9 -3.6 1.2
H 0.6 -3.6 0.2
H 1.6 -1.8 1.6
H 0.2 -1.8 2.6
H -2.4 -0.3 -0.7
H -2.6 -1.9 1.0
H -2.5 0.4 1.6
H 1.8 -0.3 -0.0
H 0.5 -0.5 -1.2
H 1.5 1.8 -2.7
H 2.5 2.1 -1.2
H 0.8 3.8 -0.4
H 0.2 3.8 -2.1
H -1.3 2.0 -1.7
H -1.1 2.3 0.0

25
product, -26 kJ/mol relative to the reactant
C 0.6 -3.3 0.8
C 0.2 -2.1 1.5
C -0.3 -1.0 0.6
Si -1.9 -1.3 -0.3
C 0.4 0.1 0.4
C 0.0 1.3 -0.5
C 1.1 1.8 -1.4
C 0.6 3.2 -1.2
C -0.0 2.7 0.1
H 1.0 -4.1 1.4
H -0.2 -3.8 0.2
H 1.4 -3.1 0.1
H 1.0 -1.7 2.1
H -0.6 -2.4 2.2
H -1.7 -1.5 -1.8
H -2.6 -2.5 0.3
H -2.9 -0.2 -0.1
H 1.3 0.2 1.0
H -0.9 1.1 -1.0
H 1.1 1.4 -2.5
H 2.1 1.7 -1.0
H 1.3 4.0 -1.1
H -0.2 3.5 -1.9
H -1.0 3.0 0.4
H 0.7 2.8 1.0

Changing bonds at start, saddle and product (Å; atoms numbered as listed): C3–C6 1.51, 2.62, 2.53; C5–H19 1.08, 1.16, 2.14; C6–H19 2.22, 1.65, 1.09


O=CC1=CCCC1F → F[C@@H]1CC[C@H]2OC=C21 (ring closure (ring of 4))

15
reactant, positions in Å
O -1.4 2.8 -0.5
C -0.6 2.2 0.2
C -0.3 0.8 0.0
C -0.7 0.0 -1.0
C -0.1 -1.4 -0.9
C 0.5 -1.4 0.5
C 0.7 0.1 0.9
F 2.0 0.5 0.6
H -0.1 2.7 1.0
H -1.3 0.4 -1.8
H -0.8 -2.1 -1.1
H 0.7 -1.5 -1.7
H -0.2 -1.9 1.2
H 1.5 -1.9 0.5
H 0.5 0.2 2.0

15
transition state, 230 kJ/mol above the reactant
O -1.8 1.5 -0.4
C -0.8 1.9 0.3
C 0.2 1.0 0.0
C -0.4 0.3 -1.1
C -0.3 -1.1 -0.8
C 0.4 -1.3 0.5
C 1.1 0.1 0.8
F 2.4 0.0 0.3
H -0.9 2.7 1.0
H -0.5 0.8 -2.0
H -1.3 -1.6 -0.8
H 0.2 -1.6 -1.7
H -0.3 -1.5 1.3
H 1.1 -2.1 0.5
H 1.2 0.3 1.9

15
product, +165 kJ/mol relative to the reactant
O -1.6 1.2 -0.7
C -0.8 1.7 0.4
C 0.3 1.1 0.0
C -0.5 0.5 -1.1
C -0.4 -1.0 -0.8
C 0.4 -1.2 0.6
C 1.2 0.1 0.7
F 2.4 -0.0 0.1
H -1.3 2.3 1.2
H -0.2 0.7 -2.1
H -1.4 -1.5 -0.7
H 0.1 -1.6 -1.6
H -0.3 -1.2 1.4
H 1.0 -2.0 0.6
H 1.4 0.4 1.8

Bond lengths, start to saddle to product (Å; atoms in order): O1–C4 2.93, 1.93, 1.49